Computed reactions and their energies (gas phase, no zero-point energy; products apart; from a machine-learned potential, ±0.6 kcal/mol)

NC1(N)C=CC1SCO

| product | reaction energy (kcal/mol) |
|---|---|
| NC(N)=C/C=C/SCO | -14.6 |
| NC(N)=C/C=C\SCO | -16.2 |
| NC1(N)C=CC1.OC=S | +12.4 |
| C=CC(SCO)C(=N)N | -17.9 |
| NC1(N)[C@@H]2C[C@H]1OCS2 | -6.7 |